Cl[SiH2]c1ccco1 with 6 partners: lowest computed barriers found (gas phase, no zero-point energy; relative to separate molecules; machine-learned potential, ±0.03 eV)

1,3-butadiene: C=C[C@@H]1C[C@@H]2C=C[C@@]1([SiH2]Cl)O2, barrier 1.02 eV, ΔE -0.26 eV
methylborane: CBC1([SiH2]Cl)C=CCO1, barrier 1.20 eV, ΔE -0.48 eV
isoprene: C/C=C(/C)C[SiH](Cl)c1ccco1, barrier 1.28 eV, ΔE -1.46 eV
formic acid: OCO[SiH](Cl)c1ccco1, barrier 1.48 eV, ΔE -1.36 eV
vinyl alcohol: O=CC[C@@H]1C=CO[C@H]1[SiH2]Cl, barrier 1.53 eV, ΔE -0.36 eV
hydrogen sulfide: SC1([SiH2]Cl)C=CCO1, barrier 1.59 eV, ΔE 0.07 eV